Calculated reactions, lowest barriers found (electronic energies, gas phase; products apart; closed-shell steps only)

Reactions of CO[C@]1(O)[C@@H](C)CO[C@@H]1C

| product | reaction energy (kJ/mol) | barrier (kJ/mol) |
|---|---|---|
| CO.C[C@H]1CO[C@H](C)C1=O | 33 ± 2 | 181 ± 2 |
| CCOCC(C)C(=O)OC | -41 ± 2 | 307 ± 2 |
| CCCOC(C)C(=O)OC | -35 ± 2 | 321 ± 2 |

* * *

Reactions of CSC(C)(Cl)/N=C/O

| product | reaction energy (kJ/mol) | barrier (kJ/mol) |
|---|---|---|
| C=C(/N=C/O)SC.Cl | 76 ± 2 | 115 ± 2 |
| CSC(C)(Cl)NC=O | -28 ± 2 | 157 ± 2 |
| C/C(Cl)=N/CO.C=S | 139 ± 2 | 210 ± 2 |

* * *

Reactions of O=C1C(=S)CCC1F

| product | reaction energy (kJ/mol) | barrier (kJ/mol) |
|---|---|---|
| F.O=C1C=CCC1=S | 17 ± 2 | 260 ± 2 |
| O=C1C(S)=CCC1F | -36 ± 2 | 260 ± 2 |
| O=CC(=S)C/C=C/F | 70 ± 2 | 312 ± 9 |
| OC1=C(F)CCC1=S | -36 ± 2 | 318 ± 3 |